Calculated reactions, lowest barriers found (gas phase, no zero-point energy; products apart; closed-shell steps only; machine-learned potential)

Reactions of C=C[C@H](O)[C@@H](P)Cl

| product | reaction energy (eV) | barrier (eV) |
|---|---|---|
| C/C=C\O.P=CCl | 0.92 ± 0.02 | 2.02 ± 0.02 |
| C=CC(O)C=P.Cl | 0.75 ± 0.02 | 2.22 ± 0.02 |
| O[C@H]1CCP[C@H]1Cl | -1.03 ± 0.02 | 2.45 ± 0.02 |
| C=C/C=C(/P)Cl.O | 0.39 ± 0.02 | 2.88 ± 0.02 |
| C[C@@H]1O[C@@H]1[C@@H](P)Cl | 0.39 ± 0.02 | 3.03 ± 0.02 |


Reactions of CO[C@H](CF)[C@H](C)SC

| product | reaction energy (eV) | barrier (eV) |
|---|---|---|
| C=C(OC)C(C)SC.F | 0.27 ± 0.03 | 2.87 ± 0.03 |
| CO.CS/C(C)=C\CF | 0.62 ± 0.03 | 3.00 ± 0.03 |
| C=CC(CF)OC.CS | 1.05 ± 0.03 | 3.01 ± 0.03 |
| CO.CSC(C)/C=C/F | 0.71 ± 0.03 | 3.23 ± 0.03 |
| CO[C@H](F)C[C@H](C)SC | -0.48 ± 0.03 | 3.57 ± 0.03 |
| CO[C@@H](F)C[C@H](C)SC | -0.50 ± 0.03 | 4.61 ± 0.03 |


Reactions of CC#CC1(OC=O)CN1

| product | reaction energy (eV) | barrier (eV) |
|---|---|---|
| CC#CC1=NC1.O=CO | 0.76 ± 0.03 | 1.51 ± 0.03 |
| CC(=C=C1CN1)OC=O | 0.54 ± 0.03 | 1.90 ± 0.03 |
| CC#CC(=N)COC=O | -0.84 ± 0.03 | 2.08 ± 0.03 |
| CC#CC1(O)CN1.[C-]#[O+] | 0.35 ± 0.03 | 2.76 ± 0.03 |
| CC#CC1=CN1.O=CO | 2.15 ± 0.03 | 2.88 ± 0.03 |


Reactions of CN(C)[C@@H]1[C@H]2[C@@H](c3cccs3)[C@H]21

| product | reaction energy (eV) | barrier (eV) |
|---|---|---|
| CN(C)C1=CC1/C=C1\CC=CS1 | 0.81 ± 0.04 | 2.82 ± 0.04 |


Reactions of CC#C[C@@H]1[C@H]2[C@H](Cc3ccccc3)[C@@H]12

| product | reaction energy (eV) | barrier (eV) |
|---|---|---|
| CC#C[C@H]1C[C@@H]1/C=C/c1ccccc1 | -0.94 ± 0.02 | 3.77 ± 0.02 |


Reactions of COC1=NC2=CC1O2

| product | reaction energy (eV) | barrier (eV) |
|---|---|---|
| COC1=NC(=O)C=C1 | -5.71 ± 0.09 | 0.41 ± 0.09 |
| COC1=N[C][C@H]2O[C@@H]12 | -1.37 ± 0.09 | 0.55 ± 0.09 |
| C#C/N=C(\C=O)OC | -3.55 ± 0.09 | 0.74 ± 0.09 |


Reactions of CNC(F)(COC)ON

| product | reaction energy (eV) | barrier (eV) |
|---|---|---|
| C/N=C(\COC)ON.F | 0.47 ± 0.03 | 1.32 ± 0.03 |
| CN/C(=C\OC)ON.F | 1.00 ± 0.03 | 1.40 ± 0.03 |
| C/N=C(/COC)ON.F | 0.72 ± 0.03 | 1.48 ± 0.03 |
| C/N=C(\F)COC.NO | 0.74 ± 0.03 | 2.57 ± 0.03 |
| C/N=C(/F)COC.NO | 0.86 ± 0.03 | 2.65 ± 0.03 |
| CNN.COCC(=O)F | -0.36 ± 0.03 | 3.10 ± 0.09 |


Reactions of ClC1=NNCN=N1

| product | reaction energy (eV) | barrier (eV) |
|---|---|---|
| ClC1N=[N+]=CN[N-]1 | 0.18 ± 0.03 | 1.21 ± 0.02 |
| C=N/N=C(/Cl)N=N | 0.75 ± 0.02 | 1.31 ± 0.02 |
| ClC1=[N+]=NC[N-]N1 | 0.46 ± 0.02 | 2.54 ± 0.02 |